Partners for C1=C(C2CCC2)C1: lowest calculated barriers found (gas phase, electronic energies; relative to separate molecules; closed-shell steps only; from a machine-learned potential, ±0.6 kcal/mol)

- furan → C1=C[C@@H]2O[C@H]1[C@]1(C3CCC3)C[C@H]21 (barrier 16.1 kcal/mol, reaction energy -28.9 kcal/mol)
- dimethylborane → C=CC(B(C)C)C1CCC1 (barrier 16.5 kcal/mol, reaction energy -62.0 kcal/mol)
- 2-methoxybutadiene → COC1=CC[C@H]2C[C@@]2(C2CCC2)C1 (barrier 17.5 kcal/mol, reaction energy -68.9 kcal/mol)
- hydrogen bromide → BrC1(C2CCC2)CC1 (barrier 20.5 kcal/mol, reaction energy -44.4 kcal/mol)
- methylamine → C[NH2+]C1(C2CCC2)[CH-]C1 (barrier 28.0 kcal/mol, reaction energy +23.6 kcal/mol)
- hydroxylamine → NO[C@H]1C[C@@H]1C1CCC1 (barrier 46.6 kcal/mol, reaction energy -38.9 kcal/mol)